Calculated reactions (electronic energies, gas phase; relative to separate molecules; closed-shell steps only; from a machine-learned potential, ±4 kJ/mol)

Cl[C:3]1=[CH:4]CNN1.OCOC[NH:2][CH3:1]>>OCOC[NH:2][C@:3]1(Cl)NNC[C@@H:4]1[CH3:1]
broken C1–N2; formed C1–C4, N2–C3
barrier 313 kJ/mol; ΔE = -143 kJ/mol

C[NH:1]COCO.Cl[C:2]1=[CH:3]CNN1>>C[N:1](COCO)[C@H:3]1CNN[C@@H:2]1Cl
broken N1–H4; formed N1–C3, H4–C2
barrier 392 kJ/mol; ΔE = -82 kJ/mol